Easiest reactions found, calculated (gas phase, electronic energies; reactants and products apart; ±3 kJ/mol)

**C=C(CP)OC.N=B/N=C(/Cl)Br**
1. C=C(CPB(N)/N=C(/Cl)Br)OC; barrier 131 kJ/mol   reaction energy -190 kJ/mol

**C=C=CCC#N.O=COO**
1. C=C1OC1CC#N.O=CO; barrier 81 kJ/mol   reaction energy -232 kJ/mol
2. N#CC/C=C1\CO1.O=CO; barrier 84 kJ/mol   reaction energy -221 kJ/mol
3. C#C[C@@H](CC#N)[C@H](O)OO; barrier 165 kJ/mol   reaction energy -13 kJ/mol